Computed activation energies (gas phase, electronic energies; relative to separate molecules; closed-shell steps only)

Reactant: C/C=N\C(=O)F.COC(O)N=S
Product: CO[C@H](N=S)O[C@@H](C)/N=C(\O)F
Barrier: 19.1 ± 2.2 kcal/mol

Reactant: C/C=N\C(=O)F.COC(O)N=S
Product: C=CN(SNC(O)OC)C(=O)F
Barrier: 20.6 ± 2.2 kcal/mol

Reactant: C/C=N\C(=O)F.COC(O)N=S
Product: C/C=N\C(F)OS/N=C(\O)OC
Barrier: 35.0 ± 2.2 kcal/mol

---

Reactant: N[C@]1(CO)ON=C[C@@H]1C=O
Product: N=C(CO)C(C=O)/C=N\O
Barrier: 49.5 ± 0.7 kcal/mol

Reactant: N[C@]1(CO)ON=C[C@@H]1C=O
Product: N=C(CO)C(C=O)CN=O
Barrier: 56.8 ± 0.7 kcal/mol

Reactant: N[C@]1(CO)ON=C[C@@H]1C=O
Product: N[C@@]12CO[C@@H](O)[C@H]1C=NO2
Barrier: 60.9 ± 0.8 kcal/mol

---

Reactant: C=NC1C=CS1.S=CC1=CS1
Product: C=N[C@H]1S[C@H]2[C@@H]1SC=C1S[C@@H]12
Barrier: 6.0 ± 0.8 kcal/mol

Reactant: C=NC1C=CS1.S=CC1=CS1
Product: S=CC1=CSCN1C1C=CS1
Barrier: 9.3 ± 0.8 kcal/mol

Reactant: C=NC1C=CS1.S=CC1=CS1
Product: SC(C/N=C1\C=CS1)C1=CS1
Barrier: 23.3 ± 0.8 kcal/mol

---

Reactant: C/C=C/C#CCl.CNC(F)C=O
Product: CCC(C#CCl)O/C=C(/F)NC
Barrier: 41.0 ± 0.8 kcal/mol

Reactant: C/C=C/C#CCl.CNC(F)C=O
Product: CCC=C=C(Cl)C(=O)C(F)NC
Barrier: 52.8 ± 0.8 kcal/mol

---

Reactant: CC/N=C(/C)O.CP(C)CC=N
Product: C/C=N/[C@](C)(O)[C@@H](N)CP(C)C
Barrier: 39.1 ± 0.8 kcal/mol

Reactant: CC/N=C(/C)O.CP(C)CC=N
Product: C/C=N\[C@](C)(O)[C@@H](N)CP(C)C
Barrier: 47.1 ± 0.8 kcal/mol

---

Reactant: C/C=C(\C=C\N)OCO
Product: C=O.CCC(=O)/C=C/N
Barrier: 34.4 ± 0.6 kcal/mol

Reactant: C/C=C(\C=C\N)OCO
Product: C[C@H]1C(OCO)=C[C@H]1N
Barrier: 40.3 ± 0.6 kcal/mol

Reactant: C/C=C(\C=C\N)OCO
Product: C=C/C(=C\CN)OCO
Barrier: 45.9 ± 0.7 kcal/mol

Reactant: C/C=C(\C=C\N)OCO
Product: C/C=C(O)\C=C\N.C=O
Barrier: 47.4 ± 0.6 kcal/mol

Reactant: C/C=C(\C=C\N)OCO
Product: C/C=C(\CC=N)OCO
Barrier: 67.4 ± 0.6 kcal/mol

Reactant: C/C=C(\C=C\N)OCO
Product: CC/C(=C/C=N)OCO
Barrier: 77.8 ± 0.7 kcal/mol